Lowest calculated barriers found (gas phase, no zero-point energy; products apart; closed-shell steps only; machine-learned potential)

**C=N[C@H](Cl)[C@](N)(CF)C(C)C**

| product | barrier (kJ/mol) | reaction energy (kJ/mol) | kind |
|---|---|---|---|
| C=NC(Cl)C(CF)=C(C)C.N | 349 ± 3 | 75 ± 3 | loss of ammonia |
| C=NC(Cl)C(=N)C(C)C.CF | 372 ± 9 | 89 ± 3 | loss of fluoromethane |
| C=NCCl.CC(C)C(=N)CF | 409 ± 3 | 77 ± 3 |  |
| C=NC(Cl)C(=N)CF.CCC | 458 ± 3 | 85 ± 3 |  |

**C=CC[C@]1(N)CC[C@H](C)O1**

| product | barrier (kJ/mol) | reaction energy (kJ/mol) | kind |
|---|---|---|---|
| C=CCC(=N)CCC(C)O | 225 ± 3 | 34 ± 3 |  |
| C=CCCC(N)(O)CC=C | 295 ± 3 | 60 ± 3 |  |
| C=CCC1=CCC(C)O1.N | 328 ± 3 | 73 ± 3 | loss of ammonia |
| C=CCC(=N)OC(C)CC | 402 ± 3 | 17 ± 3 |  |
| C[C@@H]1C[C@]2(N)C[C@H]1[C@H](C)O2 | 403 ± 3 | -56 ± 3 |  |

**C#C/C(CC(C)S)=C(\C)Cl**

| product | barrier (kJ/mol) | reaction energy (kJ/mol) | kind |
|---|---|---|---|
| C[C@H]1CC([C@H](C)Cl)=C=CS1 | 212 ± 3 | 6 ± 3 |  |
| C=C=C(CC(C)S)C(=C)Cl | 232 ± 3 | 12 ± 3 | [1,5] hydrogen shift |
| C=C1SC(C)C/C1=C(/C)Cl | 261 ± 3 | -133 ± 3 |  |
| C#C[C@H]1C[C@@H](C)S[C@@]1(C)Cl | 266 ± 9 | -59 ± 3 |  |
| C#CC(=C=C)CC(C)S.Cl | 308 ± 3 | 143 ± 3 | loss of hydrogen chloride |